Calculated reaction energies (gas phase, no zero-point energy; closed-shell steps only; machine-learned potential, ±0.019 eV)

reactant: CC(=C=O)C#N
product: C=C(C#N)C=O
reaction energy: 0.06 eV

reactant: CC(=C=O)C#N
product: N#CC1CC1=O
reaction energy: 0.98 eV

reactant: CC(=C=O)C#N
product: CN=C=C=C=O
reaction energy: 0.94 eV

reactant: CC(=C=O)C#N
product: N#CC1=C(O)C1
reaction energy: 1.73 eV

reactant: CC(=C=O)C#N
product: N=C1CC1=C=O
reaction energy: 1.84 eV